Loss of hydrogen fluoride: 10 computed examples (gas phase, no zero-point energy; closed-shell steps only; ±0.6 kcal/mol)

barrier in kcal/mol
C=C1C=NCC1F | C=C1C=CN=C1.F | 60.2
C/C=C/C(C)F | CC=C=CC.F | 73.3
CN/C=C\[C@@H](F)[Si@H](C)N | CNC=C=C[SiH](C)N.F | 68.6
CC[C@@H]1C[C@]1(F)OC#CCl | CCC1=C(OC#CCl)C1.F | 80.2
C[C@@H]1CNS[C@@](C)(Br)[C@H]1F | CC1=CC(C)(Br)SNC1.F | 73.0
FC1CCC12CC2 | C1=CC2(C1)CC2.F | 63.6
COC=C=C(F)NN | COC=C=C=NN.F | 50.8
CC1=C(CF)C(C)(O)BCC1 | C=C1CCBC(C)(O)C1=C.F | 59.9
CN1C(=N)C[C@@H](CF)[C@]1(C)O | C=C1CC(=N)N(C)C1(C)O.F | 67.1
C[C@@H]1C[C@@]12[C@H](F)[C@H]2Br | C[C@@H]1C[C@@]12C=C2Br.F | 81.2